Computed reactions, easiest found (gas phase, no zero-point energy; reactants and products apart; from a machine-learned potential)

CC(=O)CSN

| product | barrier (kcal/mol) | reaction energy (kcal/mol) | kind |
|---|---|---|---|
| CC(=O)C=S.N | 45.6 ± 0.4 | 11.1 ± 0.4 | loss of ammonia |
| C=S.CC(N)=O | 50.9 ± 0.4 | 4.3 ± 0.4 |  |
| C/C(O)=C\SN | 63.9 ± 0.4 | 8.9 ± 0.4 | [1,3] hydrogen shift |
| C=C(O)CSN | 69.1 ± 0.4 | 10.6 ± 0.4 | [1,3] hydrogen shift |

CBCC(O)Cl.FC1=CON1Cl

| product | barrier (kcal/mol) | reaction energy (kcal/mol) | kind |
|---|---|---|---|
| CB(C[C@@H](O)Cl)[C@@]1(F)CON1Cl | 7.3 ± 0.8 | -44.8 ± 0.8 | addition |

CCOC(CC)(CO)N=N

| product | barrier (kcal/mol) | reaction energy (kcal/mol) | kind |
|---|---|---|---|
| C=O.CCO/C(CC)=N/N | 32.5 ± 0.7 | 8.8 ± 0.7 | loss of formaldehyde |
| CC/C(CO)=N/N.CC=O | 43.6 ± 0.7 | 2.2 ± 0.7 | loss of acetaldehyde |

O=C/C(SCl)=[N+](\[O-])F

| product | barrier (kcal/mol) | reaction energy (kcal/mol) | kind |
|---|---|---|---|
| O=N/C(=C\[O-])[S+](F)Cl | 16.9 ± 0.6 | 2.1 ± 0.6 | [1,3] shift of a group |
| O=C=C(SCl)N(O)F | 39.4 ± 0.6 | 0.8 ± 0.6 | [1,4] hydrogen shift |
| O=CC(=S)N(F)OCl | 45.6 ± 0.6 | 39.0 ± 0.6 | [1,4] shift of a group |

C#CC(=C)CS.NC1=C(F)CN1

| product | barrier (kcal/mol) | reaction energy (kcal/mol) | kind |
|---|---|---|---|
| C=C(/C=C/C1(F)CN=C1N)CS | 16.2 ± 0.8 | -59.4 ± 0.8 | addition |
| C#C[C@@H](CS)C[C@@]1(F)CNC1=N | 18.4 ± 0.8 | -42.6 ± 0.8 | addition |
| C=C(CS)C(=C)C1(F)CNC1=N | 24.6 ± 0.8 | -57.1 ± 0.9 | addition |
| CC(=C=CNC1=C(F)CN1)CS | 47.2 ± 0.8 | -20.8 ± 0.8 | addition |

C/C(=C/O)N1COCC1O

| product | barrier (kcal/mol) | reaction energy (kcal/mol) | kind |
|---|---|---|---|
| C/C(CO)=N/COCC=O | 47.7 ± 0.7 | 9.7 ± 0.7 |  |
| C[C@@H]1[C@H](O)O[C@@H]2COCN12 | 74.5 ± 0.7 | -13.6 ± 0.7 |  |
| C/C(=C/O)N(C=O)C(C)O | 91.4 ± 2.1 | -21.0 ± 0.7 |  |

C=C/C(C)=C(\S)C(C)N

| product | barrier (kcal/mol) | reaction energy (kcal/mol) | kind |
|---|---|---|---|
| C/C=C(/C)C(=S)C(C)N | 27.7 ± 0.6 | -0.2 ± 0.6 | [1,5] hydrogen shift |
| CC1=CCS[C@@H]1[C@H](C)N | 48.6 ± 0.6 | -17.4 ± 0.6 |  |
| CC1=CC[C@@]1(S)[C@H](C)N | 52.4 ± 0.6 | 7.6 ± 0.6 | ring closure (ring of 4) |
| C/C=C(\C)C(=S)C(C)N | 53.7 ± 0.6 | -2.4 ± 0.6 | [1,5] hydrogen shift |
| CC(N)C(=S)C1(C)CC1 | 53.8 ± 2.1 | 4.1 ± 0.6 |  |
| C/C=C(C)/C(S)=C(\C)N | 91.2 ± 0.6 | -6.2 ± 0.6 | [1,5] hydrogen shift |

CC1=C=COC(C)(C)C1=O

| product | barrier (kcal/mol) | reaction energy (kcal/mol) | kind |
|---|---|---|---|
| CC1=C(C=O)C(C)(C)C1=O | 40.0 ± 2.0 | -35.5 ± 0.4 | [1,3] shift of a group |
| C#CC(C)=C=O.CC(C)=O | 43.8 ± 0.4 | 2.1 ± 0.4 | retro-[4+2] cycloaddition |
| C=C1C2=COC(C)(C)C12O | 58.8 ± 2.1 | 25.7 ± 0.4 |  |

CC(Cl)OCBr.NNC(=O)Br

| product | barrier (kcal/mol) | reaction energy (kcal/mol) | kind |
|---|---|---|---|
| CC(Cl)OC[NH+](N)C([O-])(Br)Br | 37.7 ± 0.8 | 14.6 ± 0.8 |  |
| C[C@@H](Cl)O[C@H](Br)[C@@](O)(Br)NN | 73.3 ± 0.8 | 4.3 ± 0.8 | addition |

C/C(C=O)=N\N(O)CO

| product | barrier (kcal/mol) | reaction energy (kcal/mol) | kind |
|---|---|---|---|
| C=C(C=O)/N=N/CO.O | 46.4 ± 0.7 | -10.9 ± 0.6 | loss of water |

C[C@@]1(Br)NC[C@@H]1C=O

| product | barrier (kcal/mol) | reaction energy (kcal/mol) | kind |
|---|---|---|---|
| Br.C=C1NCC1C=O | 25.0 ± 0.6 | 23.2 ± 0.6 | loss of hydrogen bromide |
| C/C(Br)=N\C/C=C\O | 41.7 ± 0.6 | 0.1 ± 0.6 |  |
| CC(=N)C(C=O)CBr | 57.5 ± 0.6 | -10.3 ± 0.6 |  |
| C=C(Br)NC/C=C/O | 60.0 ± 0.6 | 10.3 ± 0.6 |  |
| C=CC=O.CC(=N)Br | 60.4 ± 2.1 | 8.3 ± 0.6 | retro-[2+2] cycloaddition |
| CC1(Br)NC/C1=C\O | 72.7 ± 0.6 | 10.2 ± 0.6 | [1,3] hydrogen shift |